Calculated reactions, lowest barriers found (gas phase, no zero-point energy; reactants and products apart; closed-shell steps only; machine-learned potential)

# CCOC#CC(C)(C)C(C)=N
* C=C.CC(=N)C(C)(C)C=C=O, barrier 142 ± 3 kJ/mol, ΔE = -44 ± 3 kJ/mol  (loss of ethylene)
* CCOC1=CC(C)(C)C(C)=N1, barrier 249 ± 9 kJ/mol, ΔE = -186 ± 3 kJ/mol
* C.CCOC#CC(C)(C)C#N, barrier 415 ± 3 kJ/mol, ΔE = 23 ± 3 kJ/mol  (loss of methane)
# CC1=[NH+]CON1[BH2-]CN(C)CF
* C=O.CC(=N)NBCN(C)CF, barrier 185 ± 4 kJ/mol, ΔE = -151 ± 4 kJ/mol  (loss of formaldehyde)
# C[SiH2]C(O)O.OC1OC1(Cl)Cl
* C[Si@H](O[C@H](O)C(Cl)Cl)C(O)O, barrier 211 ± 3 kJ/mol, ΔE = -299 ± 3 kJ/mol
# C=C(C)C(C)(C#CCC)OC
* C=C(C)C(C)=C=CCC.C=O, barrier 186 ± 2 kJ/mol, ΔE = 25 ± 2 kJ/mol  (loss of formaldehyde)
* C=O.CCC#CC(C)=C(C)C, barrier 193 ± 2 kJ/mol, ΔE = 20 ± 2 kJ/mol  (loss of formaldehyde)
* C#CC.CCC=C=C(C)OC, barrier 307 ± 2 kJ/mol, ΔE = 141 ± 2 kJ/mol
* C#CCC.C=C(C)C(=C)OC, barrier 359 ± 2 kJ/mol, ΔE = 79 ± 2 kJ/mol